Computed reactions, easiest found (electronic energies, gas phase; reactants and products apart; closed-shell steps only; from a machine-learned potential)

CCCC/N=C(\CCF)SC
  C=CC.C=NC(CCF)SC   barrier 63.2 ± 0.8 kcal/mol   ΔE = 32.9 ± 0.8 kcal/mol
  C=C(/N=C/CCC)SC.CF   barrier 87.1 ± 0.8 kcal/mol   ΔE = 27.1 ± 0.8 kcal/mol

---

CC(=O)CF.CC(=S)OCO
  C=C(OCO)SC(C)(O)CF   barrier 34.8 ± 0.8 kcal/mol   ΔE = 6.0 ± 0.8 kcal/mol
  CC(=S)OCOC(C)(O)CF   barrier 45.9 ± 0.8 kcal/mol   ΔE = -8.1 ± 0.8 kcal/mol

---

CCOC1(Cl)OCCS1
  CCOC(=O)SCCCl   barrier 48.9 ± 0.6 kcal/mol   ΔE = -21.2 ± 0.7 kcal/mol
  CCCl.O=C1OCCS1   barrier 52.1 ± 0.6 kcal/mol   ΔE = -12.6 ± 0.6 kcal/mol
  C=C.OC1(Cl)OCCS1   barrier 66.6 ± 0.7 kcal/mol   ΔE = 18.6 ± 0.6 kcal/mol
  CCOCCSC(=O)Cl   barrier 69.8 ± 0.6 kcal/mol   ΔE = -6.7 ± 0.6 kcal/mol
  CCOC(Cl)SCC=O   barrier 80.9 ± 0.6 kcal/mol   ΔE = 8.3 ± 0.6 kcal/mol
  CCOCCOC(=S)Cl   barrier 81.7 ± 0.7 kcal/mol   ΔE = 11.6 ± 0.6 kcal/mol

---

C=C=C1SB1S.C[C@@]1(Cl)[C@H]2O[C@H]21
  C=C=C1S[B-]1(S)[O+]1C2C1C2(C)Cl   barrier -0.8 ± 0.8 kcal/mol   ΔE = -7.4 ± 0.8 kcal/mol

---

C/C=C/C(C)C.NCSC(=O)F
  CC(C)[C@H]1[C@H](C)NCS[C@]1(O)F   barrier 46.1 ± 0.8 kcal/mol   ΔE = -13.6 ± 0.8 kcal/mol
  C=C[C@H](O[C@@H](F)SCN)C(C)C   barrier 55.2 ± 0.9 kcal/mol   ΔE = 13.0 ± 0.8 kcal/mol

---

C=CC(CC)(CO)CO
  C/C=C(\CC)CO.C=O   barrier 42.9 ± 0.4 kcal/mol   ΔE = 16.3 ± 0.4 kcal/mol
  C=C.CC=C(CO)CO   barrier 60.7 ± 0.4 kcal/mol   ΔE = 23.8 ± 0.4 kcal/mol
  CC[C@]1(CO)CO[C@@H]1C   barrier 69.4 ± 0.4 kcal/mol   ΔE = 4.3 ± 0.4 kcal/mol
  CCC1(CO)CCOC1   barrier 76.6 ± 0.4 kcal/mol   ΔE = -9.5 ± 0.4 kcal/mol
  C=CC(CC)CO.C=O   barrier 90.5 ± 0.4 kcal/mol   ΔE = 19.2 ± 0.4 kcal/mol

---

FC1=C=CCSP1
  C=CC#CF.P=S   barrier 34.2 ± 0.5 kcal/mol   ΔE = 37.0 ± 0.5 kcal/mol
  C#CC(F)=P.C=S   barrier 45.8 ± 0.5 kcal/mol   ΔE = 42.5 ± 0.5 kcal/mol
  FC1C#CPSC1   barrier 68.5 ± 0.5 kcal/mol   ΔE = 3.9 ± 0.5 kcal/mol

---

COC1(C)CCCCN1
  CC1=NCCCC1.CO   barrier 51.6 ± 0.7 kcal/mol   ΔE = 14.3 ± 0.6 kcal/mol
  CNCCCCC(C)=O   barrier 74.5 ± 0.6 kcal/mol   ΔE = 3.3 ± 0.6 kcal/mol
  C=CCCC(C)(N)OC   barrier 84.9 ± 0.6 kcal/mol   ΔE = 16.2 ± 0.6 kcal/mol
  C=NC(C)(CCC)OC   barrier 88.1 ± 2.1 kcal/mol   ΔE = 18.7 ± 0.6 kcal/mol
  C.COC1=CCCCN1   barrier 91.8 ± 0.7 kcal/mol   ΔE = 17.8 ± 0.6 kcal/mol
  C.COC1=NCCCC1   barrier 95.5 ± 0.6 kcal/mol   ΔE = 6.2 ± 0.6 kcal/mol
  CCCC/N=C(/C)OC   barrier 109.9 ± 0.6 kcal/mol   ΔE = 10.9 ± 0.6 kcal/mol
  CC.O=C1CCCCN1   barrier 117.1 ± 2.1 kcal/mol   ΔE = -12.4 ± 0.6 kcal/mol